Dissociation: 6 computed examples (gas phase, electronic energies; products in contact; from a machine-learned potential)

barrier, reaction energy in eV
C/C=N/C(C)(CBr)SN | CC=[N+]=C(C)CBr.N[S-] | 1.98 ± 0.09 | +1.81 ± 0.09
N#CC(N)[CH-]c1ccco1 | N/C=C/c1ccco1.[C-]#N | 0.54 ± 0.03 | -0.77 ± 0.03
C/C=N/C(C)(N)Br | C/C=N/C(C)=[NH2+].[Br-] | 0.46 ± 0.02 | +0.17 ± 0.02
CC(N)(O)N=C=S | CC(=[NH2+])O.N#C[S-] | 0.48 ± 0.02 | -0.05 ± 0.02
CCC[C@H](N)[C@](C)(N)Cl | CCCC(N)C(C)=[NH2+].[Cl-] | 0.77 ± 0.03 | +0.30 ± 0.03
BON=C=C=NOC | B[O-].CO[N+]#CC#N | 0.62 ± 0.09 | +0.46 ± 0.09